Calculated reactions (gas phase, electronic energies; reactants and products apart; closed-shell steps only; machine-learned potential)

C=C(C)[C@@H](CS)[C@@:1](C)([SH:2])[O:3]C → C=C(C)C(CS)[C:1](C)=[S:2].C[OH:3] (loss of methanol): broken C1–O3, S2–H4; formed O3–H4; barrier 39 ± 1 kcal/mol; ΔE 12 ± 1 kcal/mol

CO[C@@](C)(S)[C@H:2](C(C)=[CH2:1])[CH2:3][SH:4] → COC(C)(S)[CH:2]=C(C)[CH3:1].[CH2:3]=[S:4] (fragmentation): broken C2–C3, S4–H5; formed C1–H5; barrier 41 ± 1 kcal/mol; ΔE 27 ± 1 kcal/mol

CO[C@@](C)(S)[C@@H](C[SH:3])[C:2](C)=[CH2:1] → CO[C@@](C)(S)[C@H]1C[S:3][C:2]1(C)[CH3:1] (rearrangement): broken S3–H4; formed C1–H4, C2–S3; barrier 50 ± 2 kcal/mol; ΔE -5 ± 1 kcal/mol

CO[C@@](C)(S)[C@@H](C[SH:3])[C:2](C)=[CH2:1] → CO[C@@](C)(S)[C@H]1C[S:3][CH2:1][C@@H:2]1C (rearrangement): broken S3–H4; formed C1–S3, C2–H4; barrier 67 ± 2 kcal/mol; ΔE -18 ± 1 kcal/mol

C=C(C)[C@H](CS)[C@:1](OC)([CH3:2])[SH:3] → C=C(C)C(CS)[C:1](OC)=[S:3].[CH4:2] (loss of methane): broken C1–C2, S3–H4; formed C2–H4; barrier 86 ± 1 kcal/mol; ΔE 2 ± 1 kcal/mol

* * *

CC(C)[C@@H](C)[C@H:1]([CH3:2])[OH:3] → CC(C)C(C)[CH:1]=[CH2:2].[OH2:3] (loss of water): broken C1–O3, C2–H4; formed O3–H4; barrier 69 ± 1 kcal/mol; ΔE 14 ± 1 kcal/mol

CC(C)[C@@H:1](C)[C@H:2](C)[OH:3] → CC(C)/[C:1](C)=[CH:2]/C.[OH2:3] (loss of water): broken C1–H4, C2–O3; formed O3–H4; barrier 71 ± 1 kcal/mol; ΔE 11 ± 1 kcal/mol

CC(C)[C@@H:1](C)[C@H:2](C)[OH:3] → CC(C)[CH2:1]C.C[CH:2]=[O:3] (loss of acetaldehyde): broken C1–C2, O3–H4; formed C1–H4; barrier 90 ± 1 kcal/mol; ΔE 13 ± 1 kcal/mol

CC(C)[C@H](C)[C@@H:1]([CH3:2])[OH:3] → CC(C)C(C)[CH:1]=[O:3].[CH4:2] (loss of methane): broken C1–C2, O3–H4; formed C2–H4; barrier 91 ± 1 kcal/mol; ΔE 10 ± 1 kcal/mol

* * *

CC[N:1]1C(=[NH:3])[O:2]1 → CC[N:1]1C(=[O:2])[NH:3]1 ([1,3] shift of a group): broken N1–O2; formed N1–N3; barrier 19 ± 2 kcal/mol; ΔE -17 ± 1 kcal/mol

* * *

O=C1CCC[C:2]1([CH3:1])[Cl:3] → O=C1CCC[C:2]1=[CH2:1].[ClH:3] (loss of hydrogen chloride): broken C1–H4, C2–Cl3; formed Cl3–H4; barrier 53 ± 1 kcal/mol; ΔE 19 ± 1 kcal/mol

C[C:1]1([Cl:2])C(=O)CC[CH2:3]1 → C[C:1]1=[CH:3]CCC1=O.[ClH:2] (loss of hydrogen chloride): broken C1–Cl2, C3–H4; formed Cl2–H4; barrier 54 ± 1 kcal/mol; ΔE 11 ± 1 kcal/mol

CC1(Cl)CC[CH2:1]C1=[O:2] → CC1(Cl)CC[CH:1]=C1[OH:2] ([1,3] hydrogen shift): broken C1–H3; formed O2–H3; barrier 76 ± 1 kcal/mol; ΔE 10 ± 1 kcal/mol

O=[C:3]1CCC[C:2]1(Cl)[CH3:1] → O=[CH:3]CCC[C:2](Cl)=[CH2:1] (rearrangement): broken C1–H4, C2–C3; formed C3–H4; barrier 85 ± 1 kcal/mol; ΔE 23 ± 1 kcal/mol

C[C:1]1(Cl)CC[CH2:2][C:3]1=O → C[CH:1](Cl)CC[CH:2]=[C:3]=O (rearrangement): broken C1–C3, C2–H4; formed C1–H4; barrier 89 ± 1 kcal/mol; ΔE 22 ± 1 kcal/mol

CC1(Cl)C(=[O:4])[CH2:3][CH2:2][CH2:1]1 → CC(Cl)(C(=[CH2:3])[OH:4])[CH:1]=[CH2:2] (rearrangement): broken C1–H5, C2–C3; formed O4–H5; barrier 93 ± 2 kcal/mol; ΔE 31 ± 1 kcal/mol

* * *

CO[C:1](CF)([Br:2])[CH2:3]S → CO/[C:1](CF)=[CH:3]/S.[BrH:2] (loss of hydrogen bromide): broken C1–Br2, C3–H4; formed Br2–H4; barrier 39 ± 1 kcal/mol; ΔE 25 ± 1 kcal/mol

FC[C:3](CS)([O:2][CH3:1])[Br:4] → FC[C:3](CS)=[O:2].[CH3:1][Br:4] (loss of bromomethane): broken C1–O2, C3–Br4; formed C1–Br4; barrier 68 ± 1 kcal/mol; ΔE 6 ± 1 kcal/mol

CO[C:1](CF)([Br:2])[CH2:3]S → CO[C@H:1](CF)[C@H:3](S)[Br:2] (rearrangement): broken C1–Br2, C3–H4; formed C1–H4, Br2–C3; barrier 68 ± 1 kcal/mol; ΔE 6 ± 1 kcal/mol

C[O:1][C:2](Br)(CF)[CH2:3]S → C[OH:1].FC/[C:2](Br)=[CH:3]/S (loss of methanol): broken O1–C2, C3–H4; formed O1–H4; barrier 77 ± 1 kcal/mol; ΔE 21 ± 1 kcal/mol

C[O:1][C:2](Br)(CS)[CH2:3]F → C[OH:1].F/[CH:3]=[C:2](\Br)CS (loss of methanol): broken O1–C2, C3–H4; formed O1–H4; barrier 81 ± 1 kcal/mol; ΔE 24 ± 1 kcal/mol

C[O:1][C:2](Br)(CF)[CH2:3][SH:4] → C[O:1][CH2:3][C:2](Br)(CF)[SH:4] (rearrangement): broken O1–C2, C3–S4; formed O1–C3, C2–S4; barrier 85 ± 1 kcal/mol; ΔE 7 ± 1 kcal/mol

* * *

CCC1=[CH:1][C@H]2C[CH2:2][NH:3][C@@H:4]1C2 → CCC1=[CH:4]CC(C[CH:2]=[NH:3])[CH2:1]1 (rearrangement): broken C2–H5, N3–C4; formed C1–H5; barrier 62 ± 1 kcal/mol; ΔE 4 ± 1 kcal/mol

CCC1=[CH:1][C@H]2CCN[C@@H:2]1[CH2:3]2 → CCC1=[CH:2]NCC[C@@H]2[C@H:1]1[CH2:3]2 ([1,3] shift of a group): broken C2–C3; formed C1–C3; barrier 68 ± 2 kcal/mol; ΔE 18 ± 1 kcal/mol

CC[C:1]1=[CH:2][C@H]2CC[NH:3][C@@H]1C2 → CC[C@:1]12[C@H]3C[C@H](CC[N:3]31)[CH2:2]2 (rearrangement): broken N3–H4; formed C1–N3, C2–H4; barrier 95 ± 1 kcal/mol; ΔE 4 ± 1 kcal/mol

CC[C:1]1=C[C@H]2CC[NH:2][C@@H:3]1C2 → CC/[CH:1]=C/C1CC[N:2]=[CH:3]C1 (rearrangement): broken C1–C3, N2–H4; formed C1–H4; barrier 102 ± 1 kcal/mol; ΔE 7 ± 1 kcal/mol

* * *

C/C=C1/C=[C:1]([OH:2])[CH2:3]1 → C/C=C(/C=[C:1]=[O:2])[CH3:3] (rearrangement): broken C1–C3, O2–H4; formed C3–H4; barrier 73 ± 1 kcal/mol; ΔE -15 ± 1 kcal/mol

C/[CH:1]=C1/C=C([OH:2])C1 → C[CH2:1]C1=CC(=[O:2])C1 ([1,5] hydrogen shift): broken O2–H3; formed C1–H3; barrier 78 ± 1 kcal/mol; ΔE -14 ± 1 kcal/mol

* * *

N/[C:3](CO)=N/[OH:4].S[C:1]1=[C:2](Cl)SC1 → N[C@@:3](CO)(N=[O:4])[C@:2]1(Cl)SC[C@H:1]1S (addition): broken O4–H5; formed C1–H5, C2–C3; barrier 35 ± 1 kcal/mol; ΔE -5 ± 1 kcal/mol

N/[C:3](CO)=N/[OH:4].S[C:1]1=[C:2](Cl)SC1 → N[C@@:3](CO)(N=[O:4])[C@@:1]1(S)CS[C@@H:2]1Cl (addition): broken O4–H5; formed C1–C3, C2–H5; barrier 38 ± 1 kcal/mol; ΔE -3 ± 1 kcal/mol

N/[C:3](CO)=[N:4]/O.SC1=[C:1](Cl)S[CH2:2]1 → N[C@:3](CO)([C@:1]1(Cl)S[CH:2]=C1S)[NH:4]O (addition): broken C2–H5; formed C1–C3, H5–N4; barrier 42 ± 1 kcal/mol; ΔE -6 ± 1 kcal/mol

* * *

CO/C(C)=N/C(O)[N:1]1[CH2:2][O:3]1 → CO/C(C)=N/C(O)[NH:1][CH:2]=[O:3] (rearrangement): broken N1–O3, C2–H4; formed N1–H4; barrier 39 ± 2 kcal/mol; ΔE -69 ± 1 kcal/mol

CO/C(C)=[N:1]/[CH:2](N1CO1)[OH:3] → C1ON1[CH:2]=[O:3].COC(C)=[NH:1] (fragmentation): broken N1–C2, O3–H4; formed N1–H4; barrier 41 ± 1 kcal/mol; ΔE 13 ± 1 kcal/mol

CO/C(C)=N/[CH:1]([OH:2])[N:3]1CO1 → C1O[NH:3]1.CO/C(C)=N/[CH:1]=[O:2] (fragmentation): broken C1–N3, O2–H4; formed N3–H4; barrier 46 ± 1 kcal/mol; ΔE 10 ± 1 kcal/mol

CO/C(C)=N/[CH:1](O)[N:2]1C[O:3]1 → CO/C(C)=N/[C:1](O)=[N:2]/C[OH:3] (rearrangement): broken C1–H4, N2–O3; formed O3–H4; barrier 51 ± 2 kcal/mol; ΔE -58 ± 1 kcal/mol

CO/C(=N/[CH:2](N1CO1)[OH:3])[CH3:1] → COC(/N=[CH:2]\N1CO1)=[CH2:1].[OH2:3] (loss of water): broken C1–H4, C2–O3; formed O3–H4; barrier 61 ± 1 kcal/mol; ΔE 33 ± 1 kcal/mol

* * *

C=[C:1](C#[C:2]NC)[O:3]C=[O:4] → C=[C:1]=C=[C:2](NC)[O:4]C=[O:3] ([3,3] sigmatropic shift): broken C1–O3; formed C2–O4; barrier 43 ± 1 kcal/mol; ΔE 2 ± 1 kcal/mol

C=[C:1](C#[C:2]NC)[O:3][CH:4]=O → C=[C:1]=C=[CH:2]NC.O=[C:4]=[O:3] (loss of carbon dioxide): broken C1–O3, C4–H5; formed C2–H5; barrier 51 ± 1 kcal/mol; ΔE -19 ± 1 kcal/mol

C[NH:2]C#CC(OC=O)=[CH2:1] → C[N:2]=C=C=C(OC=O)[CH3:1] ([1,5] hydrogen shift): broken N2–H3; formed C1–H3; barrier 63 ± 1 kcal/mol; ΔE -3 ± 1 kcal/mol

C[NH:4][C:3]#[C:2]C(OC=O)=[CH2:1] → C/[N:4]=[CH:3]\[C:2]1=C(OC=O)[CH2:1]1 (rearrangement): broken N4–H5; formed C1–C2, C3–H5; barrier 72 ± 1 kcal/mol; ΔE 17 ± 1 kcal/mol

* * *

C/[N:1]=C1\[C@@H](Cl)C[C@@:2]1(C)[CH2:3][OH:4] → C[NH:1]C1=[C:2](C)CC1Cl.[CH2:3]=[O:4] (loss of formaldehyde): broken C2–C3, O4–H5; formed N1–H5; barrier 36 ± 1 kcal/mol; ΔE 26 ± 1 kcal/mol

C[C@@]1(CO)C[C@H:2]([Cl:3])/C1=N\[CH3:1] → CC1(CO)C[CH:2]=C1N=[CH2:1].[ClH:3] (loss of hydrogen chloride): broken C1–H4, C2–Cl3; formed Cl3–H4; barrier 57 ± 1 kcal/mol; ΔE 24 ± 1 kcal/mol

C/N=C1/[C@](C)(CO)[CH2:3][C@@H:1]1[Cl:2] → C/N=C1/C(C)(CO)[CH:3]=[CH:1]1.[ClH:2] (loss of hydrogen chloride): broken C1–Cl2, C3–H4; formed Cl2–H4; barrier 63 ± 1 kcal/mol; ΔE 21 ± 1 kcal/mol

C/N=C1\[C@@H](Cl)C[C@@:1]1(C)[CH2:2][OH:3] → C/N=C1\[C@@H](Cl)C[C@@H:1]1C.[CH2:2]=[O:3] (loss of formaldehyde): broken C1–C2, O3–H4; formed C1–H4; barrier 96 ± 1 kcal/mol; ΔE 24 ± 1 kcal/mol

* * *

CC[O:4][N:3](C)[C:2]1(C)[O+](C)[BH2-:1]1 → CC[O:4][C:2]1(C)[O+](C)[BH2-:1][N:3]1C (rearrangement): broken B1–C2, N3–O4; formed B1–N3, C2–O4; barrier 52 ± 1 kcal/mol; ΔE -49 ± 1 kcal/mol